[R]C1CO1 with water: calculated barriers against R (gas phase, no zero-point energy; relative to separate molecules; lowest routes found)

R = fluoromethyl: FCC1CO1.O → OCC(O)CF

barrier, kJ/mol
ClCC1CO1.O → OCC(O)CCl: 202 ± 2
CC1CO1.O → CC(O)CO: 200 ± 1
C=CCC1CO1.O → C=CCC(O)CO: 215 ± 1
O.c1coc(C2CO2)c1 → OCC(O)c1ccco1: 165 ± 2
CC(C)(C)C1CO1.O → CC(C)(C)C(O)CO: 206 ± 1
CC(C)C1CO1.O → CC(C)C(O)CO: 213 ± 1
NCC1CO1.O → NCC(O)CO: 209 ± 2
FCC1CO1.O → OCC(O)CF: 204 ± 2
NC1CO1.O → NC(O)CO: 202 ± 1